Calculated reaction energies (gas phase, no zero-point energy; reactants and products apart; closed-shell steps only; from a machine-learned potential)

Reactions of CC/N=C(\C)C(C)S

| product | reaction energy (kcal/mol) | kind |
|---|---|---|
| CC/[NH+]=C(\C)C(C)[S-] | 12.2 ± 0.6 | [1,4] hydrogen shift |
| CCN/C(C)=C(/C)S | 2.8 ± 0.6 | [1,3] hydrogen shift |
| C=C/C(C)=N/CC.S | 21.0 ± 0.6 | loss of hydrogen sulfide |
| CCN[C@]1(C)S[C@@H]1C | 0.2 ± 0.6 |  |
| C=C.CC(=N)C(C)S | 20.8 ± 0.6 | loss of ethylene |
| C.CC/N=C1\SC1C | 21.2 ± 0.6 | loss of methane |

* * *

Reactions of COCC(P)P.FC1NN1

| product | reaction energy (kcal/mol) | kind |
|---|---|---|
| COCC(P)[PH2]=N.N=CF | -28.7 ± 0.7 |  |

* * *

Reactions of C=C(B1CN1N)C(C)N

| product | reaction energy (kcal/mol) | kind |
|---|---|---|
| C=[B-](N=[NH2+])C(=C)C(C)N | 4.3 ± 0.6 | ring opening |
| C=NNBC(=C)C(C)N | -28.5 ± 0.7 |  |
| C=NB(N)C(=C)C(C)N | -70.9 ± 0.7 |  |
| C=C([BH-]1C2[NH2+]N12)C(C)N | 24.2 ± 0.7 |  |
| C=C(B1C=N1)C(C)N.N | -8.5 ± 0.6 | loss of ammonia |
| C=CC(=C)B1CN1N.N | 14.6 ± 0.6 | loss of ammonia |

* * *

Reactions of [SiH3]CN1C=NCC1CCl

| product | reaction energy (kcal/mol) | kind |
|---|---|---|
| C=C1CN=CN1C[SiH3].Cl | 12.2 ± 0.6 | loss of hydrogen chloride |
| C[SiH2]N1C=NCC1CCl | -33.0 ± 0.6 |  |
| C1=NCC2C[SiH2]CN12.Cl | -6.6 ± 0.6 | loss of hydrogen chloride |
| [SiH3]C/N=C/N=C\CCCl | 13.1 ± 0.6 |  |
| ClCC1CN2CN1C[SiH2]2 | -10.5 ± 0.6 |  |

* * *

Reactions of CN(C=S)C(O)(C=O)NO

| product | reaction energy (kcal/mol) | kind |
|---|---|---|
| C/N=C/S.O=CC(=O)NO | 12.7 ± 0.7 |  |

* * *

Reactions of NCCC(N)/C=C/S

| product | reaction energy (kcal/mol) | kind |
|---|---|---|
| N.NCC/C=C/C=S | 8.6 ± 0.6 | loss of ammonia |
| NCCC(N)CC=S | -0.7 ± 0.6 | [1,3] hydrogen shift |
| C=CC(N)/C=C/S.N | 15.1 ± 0.6 | loss of ammonia |

* * *

Reactions of C=C(CCCl)CSO

| product | reaction energy (kcal/mol) | kind |
|---|---|---|
| CC1(CCCl)CS1=O | 1.8 ± 0.6 |  |
| C=C(C=S)CCCl.O | -1.6 ± 0.6 | loss of water |
| C=CC(=C)CSO.Cl | 16.9 ± 0.6 | loss of hydrogen chloride |

* * *

Reactions of COC(C)(N)NCN

| product | reaction energy (kcal/mol) | kind |
|---|---|---|
| CC(=N)NCN.CO | 3.7 ± 0.6 | loss of methanol |
| C/C(N)=N\CN.CO | 7.3 ± 0.6 | loss of methanol |
| COC(C)=N.NCN | 5.4 ± 0.6 |  |
| C=NC(C)(N)OC.N | 12.2 ± 0.6 | loss of ammonia |
| C=N.COC(C)(N)N | 16.2 ± 0.6 |  |

* * *

Reactions of CSC1(C)NN1

| product | reaction energy (kcal/mol) | kind |
|---|---|---|
| CSNC(C)=N | -33.4 ± 0.4 |  |
| CC1=NN1.CS | 30.6 ± 0.4 | loss of methanethiol |
| C=C(NN)SC | -3.9 ± 0.4 |  |

* * *

Reactions of N=C(Br)OCO

| product | reaction energy (kcal/mol) | kind |
|---|---|---|
| C=O.NC(=O)Br | 0.8 ± 0.4 | loss of formaldehyde |
| O=C(Br)NCO | -17.8 ± 0.4 | [1,3] shift of a group |
| C=O.N=C(O)Br | 18.0 ± 0.4 | loss of formaldehyde |
| N=C(Br)OC=O.[H][H] | 25.1 ± 0.4 | loss of hydrogen |

* * *

Reactions of C=C/N=C(\C)Cl.CC1=CC=NC1

| product | reaction energy (kcal/mol) | kind |
|---|---|---|
| CC(Cl)=[N+]=CCC1(C)C=C[N-]C1 | 26.6 ± 2.2 | addition |

* * *

Reactions of C=C(C)/C(CC=N)=C(\C)F

| product | reaction energy (kcal/mol) | kind |
|---|---|---|
| C=C(F)C(CC=N)=C(C)C | 1.7 ± 0.7 | [1,5] hydrogen shift |
| C/C(F)=C1/C=CNC1(C)C | -14.4 ± 0.7 |  |
| CC1=C(CC=N)C(F)CC1 | -17.2 ± 0.7 |  |